Lowest calculated barriers found (electronic energies, gas phase; from a machine-learned potential)

**C[C@@H]1S[C@@]1(Cl)C=O**
  C/C=[S+]\C(Cl)=C/[O-]   activation energy 194 ± 2 kJ/mol, energy change +127 ± 2 kJ/mol
  CC(S)C(Cl)=C=O   activation energy 204 ± 9 kJ/mol, energy change +34 ± 2 kJ/mol
  C/C(S)=C(\Cl)C=O   activation energy 207 ± 9 kJ/mol, energy change -16 ± 2 kJ/mol
  C/C=C(\Cl)SC=O   activation energy 215 ± 2 kJ/mol, energy change -8 ± 2 kJ/mol
  CC1/C(=C\[O-])[S+]1Cl   activation energy 239 ± 9 kJ/mol, energy change +146 ± 2 kJ/mol
  CC(=S)C(Cl)C=O   activation energy 243 ± 2 kJ/mol, energy change +5 ± 2 kJ/mol
  C=CC(S)(Cl)C=O   activation energy 246 ± 2 kJ/mol, energy change +31 ± 2 kJ/mol
  CC1=C(Cl)C(O)S1   activation energy 262 ± 2 kJ/mol, energy change +21 ± 2 kJ/mol